Calculated reaction energies (gas phase, no zero-point energy; products apart; ±2 kJ/mol)

OC1NCC=[C:1]=C1[SH:2] → OC1NCC=[CH:1]C1=[S:2] ([1,3] hydrogen shift): broken S2-H3; formed C1-H3; ΔE -177 kJ/mol

S[C:4]1=C=[CH:3]CN[CH:2]1[OH:1] → S[C:4]#C[CH2:3]CN[CH:2]=[O:1] (rearrangement): broken O1-H5, C2-C4; formed C3-H5; ΔE -119 kJ/mol

SC1=C=CC[NH:3][CH:2]1[OH:1] → SC(=C=CC[NH2:3])[CH:2]=[O:1] (rearrangement): broken O1-H4, C2-N3; formed N3-H4; ΔE -77 kJ/mol

SC1=C=CC[NH:3][CH:2]1[OH:1] → SC1=C=CC[N:3]=[CH:2]1.[OH2:1] (loss of water): broken O1-C2, N3-H4; formed O1-H4; ΔE +55 kJ/mol